Calculated relative energies of isomers, kJ/mol (gas phase, no zero-point energy; best shapes found; from a machine-learned potential, ±2 kJ/mol)

NC(Br)C(=O)O < NC(O)C(=O)Br < NC(Br)=C(O)O
0, 62, 95

C[C@]1(CF)CC[C@]1(N)C#N < CCC(N)(C#N)/C(C)=C\F < CC[C@]1(C#N)N[C@]1(C)CF
0, 15, 30